Isomers, calculated energies in kcal/mol (gas phase, no zero-point energy; best shapes found; from a machine-learned potential, ±0.6 kcal/mol)

isomer,energy
C=C(/C(C)=C\C)C(C)(C)N,0.0
C=C/C(C)=C(\C)C(C)(C)N,3.6
C=C[C@@]1(C)C[C@@H]1C(C)(C)N,8.2

---

isomer,energy
O=C=CCC(S)CCl,0.0
C/C=C(/O)C(=S)CCl,1.8
O/C=C/CC(=S)CCl,6.6
O[C@@]12CC[C@]1(CCl)S2,8.9
OC1=CCC1(S)CCl,10.7

---

isomer,energy
CC(C)C(C)CPCS,0.0
CC(C)C(C)(C)PCS,0.7
C=[PH](S)C(C)(C)C(C)C,16.9
CC(C)C(C)(C)[PH2]1CS1,23.5

---

isomer,energy
CCS[SiH](S)S,0.0
CCSS[SiH2]S,20.8
CCS[SH+][SiH2][S-],52.8

---

isomer,energy
C=CC1=NC(O)(F)CO1,0.0
C=CC(=N)OCC(=O)F,4.0
C=CC(=N)O/C=C(/O)F,32.0
C=C=C1NC(O)(F)CO1,35.6
FC12COC(=CCO1)N2,56.1

---

isomer,energy
C[C@@H]1[C@@H]2C(C=N)=NC[C@]12C,0.0
C=CC1(C)C=C(C=N)NC1,2.3
C=N/C(C=N)=C\C(C)=C/C,15.9
C[C@@]12CNC3=CNC[C@@H]1[C@H]32,28.8
C=C[C@@]1(C)CN[C@@]2(C=N2)C1,30.1